Loss of formaldehyde: 10 computed examples (electronic energies, gas phase; products apart; closed-shell steps only; machine-learned potential)

barrier, reaction energy in kcal/mol
- O=CN(CO)OC(F)[SiH3] → C=O.O=CNOC(F)[SiH3]: 63 ± 1, 22 ± 1
- CCN=C=C=C(C)OC → C=O.CC#C/C=N/CC: 51 ± 1, 13 ± 1
- N[C@]([SiH3])(OCO)[C@@H](Cl)CBr → C=O.N[C@@](O)([SiH3])[C@@H](Cl)CBr: 51 ± 1, 16 ± 1
- C=C(C)C(O)CC=O → C=C(C)C(=C)O.C=O: 63 ± 1, 24 ± 1
- COc1ccc([SiH2]Cl)cc1 → C=O.Cl[SiH2]c1ccccc1: 107 ± 1, 14 ± 1
- CS[C@H](CCO)[C@H](C)CN → C=O.CS[C@H](C)[C@H](C)CN: 93 ± 1, 18 ± 1
- CN(CO)[Si](C)(N)C=S → C=O.CN[Si](C)(N)C=S: 44 ± 1, 20 ± 1
- CC[C@H](F)[C@H](N)COC → C=O.CC[C@H](F)[C@@H](C)N: 91 ± 2, 9 ± 1
- CSCS(C)(=O)=O → C=O.CSS(C)=O: 98 ± 1, 29 ± 1
- CC(C)C(O)CC=O → C=C(O)C(C)C.C=O: 70 ± 1, 28 ± 1